Lowest calculated barriers found (gas phase, no zero-point energy; reactants and products apart; machine-learned potential, ±2 kJ/mol)

CO.[N-]=[N+]=N

| product | barrier (kJ/mol) | reaction energy (kJ/mol) | kind |
|---|---|---|---|
| C[OH+][NH-].N#N | 169 | 132 | substitution at nitrogen |
| CO/N=N\N | 170 | 54 | addition |
| CO[N+](=[N-])N | 205 | 134 | addition |
| CN=[N+]=[N-].O | 265 | -33 |  |

CC(=O)CO.[N-]=[N+]=N

| product | barrier (kJ/mol) | reaction energy (kJ/mol) | kind |
|---|---|---|---|
| CC(O)(CO)N=[N+]=[N-] | 87 | -39 | addition |
| CC1(CO)NN=NO1 | 105 | 33 | [3+2] cycloaddition |
| CC1(CO)N=NNO1 | 164 | 88 | [3+2] cycloaddition |
| C/C(=C/O)O[N-][NH+]=N | 304 | 222 | addition |